Hydrogen transfer between molecules, calculated reaction energy and barrier (gas phase, electronic energies; relative to separate molecules; products in contact; closed-shell steps only; from a machine-learned potential)

reaction energy, barrier in kJ/mol
- CC(=N)SN=O.O=CC(=O)S → CC(=[NH2+])SN=O.O=CC(=O)[S-]: +23 ± 3, 45 ± 3
- BCC(C)CO.O=C1Cc2c[c-][n+]1o2 → BCC(C)C[O-].O=C1CC2C=C=[N+]1O2: +19 ± 9, 78 ± 9
- C/N=C/C(=N)F.CN/C(N)=C/Cl → C/[NH+]=C/C(=N)F.CN/C([NH-])=C/Cl: +149 ± 9, 192 ± 9
- C#CP1CCC1.C1=NOCON1 → C1=NOCO[N-]1.C=C=[P+]1CCC1: +143 ± 9, 208 ± 4